Isomers, calculated energies in kcal/mol (gas phase, electronic energies; best shapes found)

| isomer | energy |
|---|---|
| O=C=C1N=CC=N1 | 0.0 |
| O=C=C1N=C[C]N1 | 43.4 ± 0.5 |
| O=C=C1N=C=CN1 | 59.8 ± 2.2 |
| O=CC12N=CC1=N2 | 71.7 ± 2.1 |

| isomer | energy |
|---|---|
| CSC(=O)C(F)C(C)=O | 0.0 |
| COC(C(C)=O)C(F)=S | 23.0 ± 0.6 |
| CS[C@@]1(F)O[C@H]1C(C)=O | 26.0 ± 0.6 |
| CSC1(F)O/C1=C(\C)O | 48.8 ± 0.6 |

| isomer | energy |
|---|---|
| N#CC=[NH2+] | 0.0 |
| N=CC#[NH+] | 13.9 ± 0.3 |
| [C-]#[N+]C=[NH2+] | 14.3 ± 0.3 |
| N=C=C=[NH2+] | 30.6 ± 0.3 |
| [CH]N=C=[NH2+] | 37.4 ± 0.3 |

| isomer | energy |
|---|---|
| C=C1NC(=O)C=C1Cl | 0.0 |
| C=C(N)C(Cl)=C=C=O | 46.2 ± 0.6 |
| NC1=C(Cl)C(=C=O)C1 | 47.7 ± 0.6 |
| C=C1NC(O)=C=C1Cl | 56.6 ± 0.6 |